Computed reactions, easiest found (gas phase, electronic energies; relative to the pair in contact; products in contact; closed-shell steps only; from a machine-learned potential, ±2 kJ/mol)

reaction, barrier, reaction energy (kJ/mol)
N#CCCF.[O-]O -> N#C[CH-]CF.OO | 3 | -31
N#CCCF.[O-]O -> OOCCF.[C-]#N | 163 | -36
CC(C)(C)CC#N.[Br-] -> CC(C)(C)CBr.[C-]#N | 258 | 185